Isomers by computed energy, kcal/mol (electronic energies, gas phase; best shapes found)

| isomer | energy |
|---|---|
| CC(/C=C/CN)(CCl)SS | 0.0 |
| CC(Cl)(C/C=C/CN)SS | 0.3 ± 0.7 |
| CC(Cl)(C/C=C/CN)[SH]=S | 19.6 ± 0.7 |
| CC(Cl)(C/C=[C-]/C[NH3+])SS | 69.2 ± 0.7 |

| isomer | energy |
|---|---|
| OC1(CBr)CN=C(Cl)N=CN1 | 0.0 |
| O=C(CBr)C1NCN=C(Cl)N1 | 1.2 ± 0.8 |
| C=N/C(Cl)=N\[C@@H]1N[C@@]1(O)CBr | 38.8 ± 0.8 |
| C/N=C(Cl)\N=C1\NC1(O)CBr | 43.0 ± 0.8 |

| isomer | energy |
|---|---|
| COC1=NCC(O)OC1=O | 0.0 |
| CO/C(=N/CC=O)C(=O)O | 7.2 ± 0.7 |
| COC(=C=O)N1CC(O)O1 | 93.8 ± 0.7 |

| isomer | energy |
|---|---|
| COCO[P+](O)(OC)OC | 0.0 |
| CO[P+](OC)(OC)OCO | 0.2 ± 0.7 |
| COP1(OC)([OH+]CO)CO1 | 62.1 ± 0.7 |

| isomer | energy |
|---|---|
| N#CCC(=O)CN | 0.0 |
| N=C1CC(O)=CN1 | 5.8 ± 0.5 |
| N#CC/C(O)=C\N | 9.7 ± 0.5 |

| isomer | energy |
|---|---|
| S/C=C\CBr | 0.0 |
| S=CCCBr | 0.6 ± 0.4 |
| C=CC(S)Br | 4.0 ± 0.4 |

| isomer | energy |
|---|---|
| CC1C=C(O)C(Br)=N1 | 0.0 |
| CC(O)=C=CC(=N)Br | 26.1 ± 0.6 |
| CC#CC(O)C(=N)Br | 32.0 ± 0.6 |
| C/C=C1/OC1C(=N)Br | 39.1 ± 0.6 |
| CC#C[C@@H]1O[C@@]1(N)Br | 46.6 ± 0.6 |
| C=C=C1[C@@H](O)[C@]1(N)Br | 56.4 ± 0.6 |

| isomer | energy |
|---|---|
| CC1=NCC(=O)N1S | 0.0 |
| C=C1NCC(=O)N1S | 11.6 ± 0.6 |
| CC1=[N+]([S-])C(=O)CN1 | 12.3 ± 0.6 |
| Cc1[nH]cc([O-])[n+]1S | 16.3 ± 0.6 |
| C=C1NC=C(O)N1S | 35.4 ± 0.6 |
| C=C1NCC(=O)[NH+]1[S-] | 42.7 ± 0.6 |
| C=C(NS)NC=C=O | 49.4 ± 0.6 |

| isomer | energy |
|---|---|
| CN[C@@]1(C)C[C@@H](CS)C[C@H]1S | 0.0 |
| C/N=C(\C)[C@H](S)C[C@@H](C)CS | 10.6 ± 0.8 |
| C/N=C(/C)CC(CS)CCS | 13.5 ± 0.8 |
| CN[C@](C)(C=S)C[C@H](C)CS | 18.2 ± 0.8 |
| CN[C@@H](C)C[C@@H](CS)CC=S | 20.8 ± 0.8 |
| C[NH2+][C@@]1(C)[CH-][C@@H](CS)C[C@H]1S | 65.1 ± 0.8 |

| isomer | energy |
|---|---|
| O=C/C=C\CCBr | 0.0 |
| O=CC/C=C\CBr | 2.1 ± 0.5 |
| OC/C=C\C=C/Br | 11.5 ± 0.5 |
| OC/C=C\C=C\Br | 11.8 ± 0.5 |
| BrC/C=C\C1CO1 | 23.8 ± 0.5 |